Calculated start, saddle point and product (gas phase, no zero-point energy; from a machine-learned potential, ±2 kJ/mol)

COC(C)N(C)CO → C=O.CNC(C)OC (loss of formaldehyde)

Start (Å)
C -0.318 2.320 0.969
O 0.373 1.189 0.491
C -0.459 0.038 0.338
C -0.735 -0.616 1.678
N 0.154 -0.866 -0.602
C 1.505 -1.280 -0.241
C 0.101 -0.343 -1.953
O -1.215 -0.364 -2.452
H -0.625 2.203 2.011
H 0.362 3.165 0.899
H -1.206 2.523 0.361
H -1.404 0.358 -0.113
H -1.318 -1.524 1.532
H -1.305 0.057 2.315
H 0.190 -0.863 2.193
H 1.499 -1.734 0.747
H 2.221 -0.453 -0.238
H 1.838 -2.036 -0.950
H 0.420 0.701 -2.009
H 0.770 -0.953 -2.565
H -1.539 -1.260 -2.328

Saddle point (Å), 167 kJ/mol above the start
C 0.018 2.320 1.091
O 0.519 1.118 0.538
C -0.481 0.154 0.312
C -0.876 -0.576 1.580
N 0.031 -0.755 -0.710
C 1.278 -1.451 -0.381
C -0.063 -0.180 -2.145
O -1.098 -0.944 -2.562
H -0.363 2.173 2.103
H 0.847 3.019 1.126
H -0.777 2.733 0.465
H -1.361 0.627 -0.138
H -1.578 -1.377 1.349
H -1.364 0.112 2.266
H -0.002 -0.991 2.077
H 1.141 -2.067 0.503
H 2.076 -0.735 -0.208
H 1.528 -2.090 -1.224
H -0.243 0.901 -2.069
H 0.909 -0.353 -2.630
H -0.828 -1.370 -1.262

Product (Å), 68 kJ/mol from the start
C -0.513 2.173 0.582
O 0.281 1.021 0.387
C -0.481 -0.170 0.317
C -0.862 -0.640 1.714
N 0.313 -1.103 -0.459
C 1.520 -1.588 0.200
C 0.056 0.584 -2.701
O -1.099 0.937 -2.637
H -0.997 2.176 1.562
H 0.153 3.030 0.523
H -1.274 2.253 -0.199
H -1.388 0.021 -0.267
H -1.404 -1.584 1.661
H -1.507 0.089 2.201
H 0.027 -0.774 2.329
H 1.332 -2.181 1.100
H 2.136 -0.735 0.474
H 2.081 -2.202 -0.501
H 0.855 1.123 -2.179
H 0.358 -0.289 -3.296
H -0.275 -1.880 -0.730

Bond lengths, start to saddle to product (Å; atoms in order): N5–C7 1.45, 1.55, 2.82; O8–H21 0.96, 1.39, 3.50; N5–H21 2.45, 1.19, 1.01


CCCC(Cl)S[SiH3] → CCCC=S.[SiH3]Cl

Start (Å)
C -0.069 2.648 0.331
C -0.765 1.339 -0.011
C -0.204 0.188 0.812
C -0.898 -1.136 0.552
Cl -0.318 -2.347 1.742
S -0.766 -1.751 -1.155
Si 1.270 -2.375 -1.281
H 1.001 2.579 0.129
H -0.467 3.475 -0.256
H -0.193 2.894 1.385
H -0.648 1.119 -1.073
H -1.839 1.430 0.175
H 0.866 0.076 0.624
H -0.318 0.409 1.876
H -1.968 -1.048 0.726
H 2.189 -1.318 -0.822
H 1.451 -2.611 -2.724
H 1.530 -3.612 -0.530

Saddle point (Å), 162 kJ/mol above the start
C -0.266 2.799 0.581
C -0.896 1.530 0.023
C -0.210 0.282 0.583
C -0.872 -0.942 0.024
Cl 0.157 -2.510 1.038
S -0.593 -1.418 -1.599
Si 1.384 -2.746 -0.848
H 0.792 2.849 0.325
H -0.752 3.686 0.178
H -0.349 2.834 1.668
H -0.820 1.515 -1.064
H -1.960 1.503 0.269
H 0.844 0.285 0.301
H -0.280 0.282 1.673
H -1.858 -1.153 0.429
H 2.291 -1.594 -0.921
H 1.119 -3.477 -2.099
H 2.124 -3.769 -0.062

Product (Å), 15 kJ/mol from the start
C -0.174 2.787 0.747
C -0.996 1.778 -0.040
C -0.403 0.369 0.054
C -1.261 -0.616 -0.666
Cl 0.555 -2.894 1.490
S -0.885 -1.354 -2.055
Si 1.777 -3.134 -0.141
H 0.846 2.838 0.365
H -0.606 3.784 0.682
H -0.122 2.509 1.800
H -1.044 2.068 -1.091
H -2.024 1.766 0.331
H 0.600 0.355 -0.370
H -0.338 0.076 1.105
H -2.235 -0.804 -0.214
H 2.263 -1.809 -0.546
H 1.005 -3.769 -1.216
H 2.896 -3.995 0.266

Changing bonds at start, saddle and product (Å; atoms numbered as listed): C4–Cl5 1.79, 2.13, 3.62; S6–Si7 2.13, 2.50, 3.73; Cl5–Si7 3.42, 2.26, 2.05